Loss of hydrogen bromide, calculated barrier and reaction energy (gas phase, electronic energies; products apart; machine-learned potential, ±0.6 kcal/mol)

barrier, reaction energy in kcal/mol
- CC1(Br)NCC1=O → Br.CC1=NCC1=O: 23.7, 16.4
- CC/N=C(\Br)C(C)C → Br.CCN=C=C(C)C: 35.0, 33.6
- CON(C)C(F)(Br)CF → Br.CON(C)/C(F)=C\F: 37.9, 28.8
- C[C@@H]1C[C@@H](C)[C@@H](C(=O)Br)C1 → Br.C[C@H]1CC(=C=O)[C@H](C)C1: 38.5, 30.7
- CC[C@@H](O)[C@@](N)(Cl)/N=C/Br → Br.CC[C@@H](O)[C@@]1(Cl)N=CN1: 49.4, 26.3
- CC1(OCS)C=C(Br)N1 → Br.C#C/N=C(\C)OCS: 51.3, 12.6